Isomers, calculated energies in kcal/mol (gas phase, no zero-point energy; best shapes found; machine-learned potential)

isomer,energy
CN1N=C(C=S)CNC1N,0.0
C=NC(N)NCC(=N)C=S,5.8 ± 0.8
CN1NC(=C=S)CNC1N,25.3 ± 0.7
CN(C=N)NC(=C=S)CN,27.5 ± 0.8
CN1N=C([C]S)CNC1N,47.6 ± 0.7

isomer,energy
OC(/C=C/F)c1ccco1,0.0
OC(/C=C/F)=C1/C=CCO1,5.1 ± 0.7
O[C@@H]1C=C(F)[C@@]12C=CCO2,20.3 ± 0.7
O[C@@H]1/C(=C/F)[C@@]12C=CCO2,41.6 ± 0.7
O[C@@H]1[C@@H]2[C@@H](F)[C@H]3C=C[C@]21O3,43.1 ± 0.7

isomer,energy
CS/C=C/C(O)CO,0.0
CSC[C@@H]1OC[C@H]1O,11.0 ± 0.6
CSC[C@@H]1O[C@H]1CO,13.5 ± 0.6

isomer,energy
O/C=C/CBr,0.0
OC/C=C/Br,6.6 ± 0.3
BrCC1CO1,14.9 ± 0.3

isomer,energy
N#CC(=O)C(F)S,0.0
N#CC(O)(F)C=S,2.5 ± 0.5
N#CC(F)(S)C=O,4.5 ± 0.5
N#C[C@@]1(F)O[C@H]1S,17.2 ± 0.5
N=C=C(F)OC=S,38.6 ± 0.5

isomer,energy
CC[C@@H]1C[C@@H](O)C(=O)O1,0.0
CC/C=C/C(O)C(=O)O,8.7 ± 0.4
CC/C=C/C(O)=C(O)O,28.7 ± 0.4
CC/C=C/[C@@]1(O)O[C@@H]1O,39.6 ± 0.4
C/C=C\[C@@H]1[C@H](O)C1(O)O,46.1 ± 0.4

isomer,energy
CC(C=N)O/C=N/CO,0.0
CC(C=N)O/C=N\CO,3.2 ± 0.6
CC(C=N)OCN1CO1,54.5 ± 0.6

isomer,energy
NC(O)/C=C/[SiH3],0.0
N/C=C\C(O)[SiH3],4.4 ± 0.4
O[C@@H]1N[C@H]1C[SiH3],13.1 ± 0.4

isomer,energy
CC1(C)CC(=N)C(F)S1,0.0
CC1CCC(N)=C(F)S1,3.1 ± 0.6
CC(=S)CC/C(N)=C/F,17.8 ± 0.6
C=C(C)SC(F)C(C)=N,18.8 ± 0.6
C=C(C)SC(F)C(=C)N,22.4 ± 0.6

isomer,energy
C=C=CC(C)C=S,0.0
C#CCS/C=C\C,4.2 ± 0.5
C#C[C@@H]1[C@@H](C)[C@H]1S,7.6 ± 0.5